Loss of hydrogen cyanide: 6 computed examples (gas phase, electronic energies; products apart; closed-shell steps only; ±2 kJ/mol)

reaction energy in kJ/mol
C=NNC(=O)C(=N)Cl>>C#N.N=C(O)C(=N)Cl  -16
C=NC(C(C)C)C(C)(C)CC>>C#N.CCC(C)(C)CC(C)C  2
CCC(C=N)CCl>>C#N.CCCCCl  38
C=NC(Cl)(CC)/C(C)=C/CF>>C#N.CC/C(Cl)=C(\C)CCF  6
C[C@H](O)[C@@H](C=N)C=S>>C#N.CC(O)/C=C/S  49
N=CC(=N)CC(=O)Cl>>C#N.N=CCC(=O)Cl  56